Isomers, calculated energies in kJ/mol (gas phase, no zero-point energy; best shapes found; machine-learned potential, ±1.5 kJ/mol)

C=C1CCC(=O)C(=C)C1  0
O=C1CC[C@@]23CC[C@]12C3  85
C=C=CC(=C)CCC=O  142
C=C1CC[C@@]2(O)C(=C)[C@@H]12  143
C=C=C1CCC(=C)CO1  159